Calculated reactions, lowest barriers found (electronic energies, gas phase; reactants and products apart; closed-shell steps only; machine-learned potential)

C[C@@H]1C=CO[C@@]1(N)C#N
- CC(/C=C\O)C(=N)C#N: activation energy 38.9 ± 0.6 kcal/mol; energy change +3.6 ± 0.6 kcal/mol
- C[C@H]1C(N)=C=N[C@H]1C=O: activation energy 64.0 ± 0.6 kcal/mol; energy change +57.0 ± 0.6 kcal/mol  ([3,3] sigmatropic shift)
C#N.N#CCN=C=N
- N#CCN(C#N)C=N: activation energy 28.9 ± 0.6 kcal/mol; energy change -15.2 ± 0.6 kcal/mol  (addition)
- N#C/C=N\C(=N)C=N: activation energy 41.9 ± 0.6 kcal/mol; energy change -2.9 ± 0.6 kcal/mol  (addition)
C[C@@H]1CC[C@@]2(N)CCC=C2C1
- C[C@@H]1CC[C@@]23CCC[C@]2(C1)N3: activation energy 77.4 ± 0.8 kcal/mol; energy change +9.4 ± 0.8 kcal/mol
- CC1CCC2=CCC=C2C1.N: activation energy 79.3 ± 0.8 kcal/mol; energy change +13.1 ± 0.8 kcal/mol  (loss of ammonia)
- CC/C=C1/CC(C)CCC1=N: activation energy 96.8 ± 0.8 kcal/mol; energy change +10.4 ± 0.8 kcal/mol
- CCC(C)CC1=CCCC1=N: activation energy 103.0 ± 0.8 kcal/mol; energy change +9.6 ± 0.8 kcal/mol
CCN=C=N.NO
- CCNC(=N)ON: activation energy 33.6 ± 0.5 kcal/mol; energy change -24.8 ± 0.5 kcal/mol  (addition)
Br.CC(=O)CN=C=N
- CC(=O)C/N=C(/N)Br: activation energy 3.1 ± 0.6 kcal/mol; energy change -19.7 ± 0.6 kcal/mol  (addition)
- CC(=O)CNC(=N)Br: activation energy 13.3 ± 0.6 kcal/mol; energy change -21.0 ± 0.6 kcal/mol  (addition)
C=P.O=C1C=CC(=O)N1
- CPOC1=NC(=O)C=C1: activation energy 23.1 ± 0.6 kcal/mol; energy change -14.4 ± 0.6 kcal/mol  (addition)
- C=PC1CC(=O)NC1=O: activation energy 23.4 ± 0.6 kcal/mol; energy change -29.7 ± 0.6 kcal/mol  (addition)
- O=C1C=CC(OCP)=N1: activation energy 36.7 ± 0.6 kcal/mol; energy change +5.1 ± 0.6 kcal/mol  (addition)
- O=C1NC(=O)[C@@H]2CP[C@H]12: activation energy 40.8 ± 0.7 kcal/mol; energy change -33.6 ± 0.6 kcal/mol  ([2+2] cycloaddition)
- O=C1NC2=CC1CPO2: activation energy 41.8 ± 0.6 kcal/mol; energy change +21.6 ± 0.6 kcal/mol  ([4+2] cycloaddition)
- O=C1NC2=CC1PCO2: activation energy 47.5 ± 0.6 kcal/mol; energy change +34.4 ± 0.7 kcal/mol  ([4+2] cycloaddition)
- CPOC1=C=CC(=O)N1: activation energy 49.6 ± 0.6 kcal/mol; energy change +29.8 ± 0.7 kcal/mol  (addition)
C#N.O=C1C=C(C(=O)O)C(=O)N1
- N=COC(=O)C1=CC(=O)NC1=O: activation energy 26.1 ± 0.8 kcal/mol; energy change +0.8 ± 0.8 kcal/mol  (addition)
- O=C1NC(=O)C2N=COC(O)=C12: activation energy 32.1 ± 0.8 kcal/mol; energy change -3.9 ± 0.8 kcal/mol  ([4+2] cycloaddition)
- N#CC1C(=O)NC(=O)C1=C(O)O: activation energy 42.7 ± 0.9 kcal/mol; energy change -17.2 ± 0.8 kcal/mol  (addition)
- O=C1NC(=O)C2C=NOC(O)=C12: activation energy 44.7 ± 0.9 kcal/mol; energy change +25.4 ± 0.8 kcal/mol  ([4+2] cycloaddition)
NC1=CC(=O)NC1=O.c1ccncc1
- N[C@@]12C(=O)NC(=O)[C@@H]1[C@H]1C=C[C@@H]2C=N1: activation energy 33.1 ± 1.0 kcal/mol; energy change +1.1 ± 1.0 kcal/mol  ([4+2] cycloaddition)
- N=C1C(=O)NC(=O)[C@@H]1[C@@H]1C=CC=NC1: activation energy 52.2 ± 1.0 kcal/mol; energy change +15.1 ± 1.0 kcal/mol  (addition)
- N/C=C/C(=O)N=C=O.c1ccncc1: activation energy 60.8 ± 1.0 kcal/mol; energy change +17.5 ± 1.0 kcal/mol